Calculated reactions (gas phase, no zero-point energy; closed-shell steps only; machine-learned potential, ±0.6 kcal/mol)

C=NCCC(CC)CO

| product | barrier (kcal/mol) |
|---|---|
| C=C(CC)CO.C=NC | 55.6 |
| CCC1CCNCOC1 | 60.7 |
| C[C@H]1CNCC[C@H]1CO | 95.3 |
| C=NCCCCC.C=O | 95.5 |
| OCC1CCCNCC1 | 97.4 |